Reactions found by calculation (gas phase, no zero-point energy)

C1SN=[C:1]2[CH2:2][N:3]1[O:4]2 → C(SN=[C:1]=[O:4])[N:3]=[CH2:2] (rearrangement): broken C1–C2, N3–O4; Ea = 7 ± 1 kcal/mol, ΔE -86 ± 1 kcal/mol

C1SN=[C:1]2CN1[O:2]2 → C1S[N+]#[C:1]CN1[O-:2] (ring opening): broken C1–O2; Ea = 16 ± 1 kcal/mol, ΔE -11 ± 2 kcal/mol